Calculated start, saddle point and product (gas phase, no zero-point energy; machine-learned potential, ±2 kJ/mol)

C#C/C=C(\P)C(C)=N → C=C=CC(=P)C(C)=N ([1,5] hydrogen shift)

Reactant (Å):
C 0.307 3.598 0.316
C 0.306 2.413 0.554
C 0.296 1.025 0.857
C 0.210 0.040 -0.061
P 0.206 0.348 -1.862
C 0.241 -1.378 0.411
C -0.764 -2.327 -0.173
N 1.069 -1.813 1.280
H 0.313 4.638 0.106
H 0.343 0.757 1.907
H -0.977 -0.363 -2.154
H -0.422 1.609 -1.831
H -1.769 -1.906 -0.128
H -0.727 -3.263 0.374
H -0.540 -2.522 -1.222
H 1.712 -1.071 1.555

Transition state (Å), 134 kJ/mol above it:
C 0.015 3.016 -0.269
C 0.371 2.362 0.762
C 0.429 1.014 1.092
C 0.353 0.113 0.037
P 0.269 0.687 -1.635
C 0.249 -1.336 0.397
C -0.825 -2.175 -0.230
N 1.043 -1.881 1.236
H 0.260 3.907 -0.814
H 0.345 0.657 2.109
H -0.621 -0.315 -2.089
H -0.557 2.108 -1.058
H -1.782 -1.654 -0.226
H -0.904 -3.105 0.323
H -0.578 -2.404 -1.266
H 1.735 -1.206 1.561

Product (Å), at -3 kJ/mol:
C -0.300 3.475 0.011
C -0.020 2.253 0.369
C 0.229 1.005 0.703
C 0.342 -0.098 -0.263
P 0.686 0.211 -1.892
C 0.229 -1.468 0.324
C -0.826 -2.383 -0.220
N 0.975 -1.868 1.280
H 0.486 4.176 -0.236
H 0.331 0.758 1.755
H 0.636 -1.138 -2.320
H -1.325 3.814 -0.054
H -1.809 -1.922 -0.111
H -0.800 -3.326 0.318
H -0.673 -2.562 -1.283
H 1.639 -1.141 1.549

Bond lengths, start to saddle to product (Å; atoms in order): P5-H12 1.41, 1.74, 4.52; C1-H12 3.02, 1.33, 1.08